Reactions found by calculation (gas phase, electronic energies; products apart)

reactant: C=C(CCl)C(=[NH:1])[SH:2]
product: C=C(CCl)C([NH2:1])=[S:2]
bonds: broken S2–H3; formed N1–H3
reaction energy: -11 ± 1 kcal/mol
barrier: 27 ± 1 kcal/mol

reactant: SC(C(CCl)=[CH2:1])=[NH:2]
product: SC1=C(CCl)[CH2:1][NH:2]1
bonds: formed C1–N2
reaction energy: 19 ± 1 kcal/mol
barrier: 54 ± 1 kcal/mol

reactant: C=C(CCl)[C:1](=[NH:2])[SH:3]
product: C=C(CCl)[C:1]#[N:2].[SH2:3]
bonds: broken C1–S3, N2–H4; formed S3–H4
reaction energy: 8 ± 1 kcal/mol
barrier: 59 ± 1 kcal/mol

reactant: N=C([C:2](CCl)=[CH2:1])[SH:3]
product: N=C1[C:2](CCl)([CH3:1])[S:3]1
bonds: broken S3–H4; formed C1–H4, C2–S3
reaction energy: 2 ± 1 kcal/mol
barrier: 60 ± 2 kcal/mol